Hydrogen transfer between molecules, calculated (gas phase, no zero-point energy; relative to separate molecules; products in contact; machine-learned potential)

(reaction energy; kcal/mol)
CS.[CH2-][S+](C)C → C[S+](C)C.C[S-]: -8.3 ± 0.5
C=C(O)SCF.C=C1NOC1=S → C=C([O-])SCF.CC1=[NH+]OC1=S: 22.6 ± 2.4
COC(=O)C1CO1.[CH2-][S+](C)C → CO/C([O-])=C1/CO1.C[S+](C)C: 22.3 ± 0.8
CCC(O)NN.CN=C=C=NC → C/N=C\C#[N+]C.CCC(O)[N-]N: 16.3 ± 2.2
C1=NC2PN2C1.NC(=O)N=O → C1=NC2P=[N+]2C1.N/C([O-])=N/O: 6.6 ± 2.1
C=NBC(=C)N.CC(S)(Br)CS → C=NBC(C)=[NH2+].CC([S-])(Br)CS: 2.6 ± 0.8